[1,5] hydrogen shift, calculated (electronic energies, gas phase; closed-shell steps only; machine-learned potential)

(reaction energy, barrier; eV)
- N=C1N=NCCC(=O)O1 → NC1=NN=CCC(=O)O1: -0.90 ± 0.03, 2.92 ± 0.03
- O=C(Cl)/C(F)=C1/CC1F → O/C(Cl)=C(/F)C1=C(F)C1: 1.49 ± 0.03, 2.72 ± 0.03
- C/C=C(N=O)\N=N\C → C=N/N=C(\CC)N=O: -0.29 ± 0.02, 2.63 ± 0.09
- C=C(CS)/N=C/CC → C/C=C/N=C(\C)CS: -0.12 ± 0.02, 2.75 ± 0.02
- C=C1SCC(C)C=C1Cl → CC1=CC(Cl)=C(C)SC1: -0.20 ± 0.03, 2.85 ± 0.03
- C=C/C(C[SiH3])=C(/C)S → C/C=C(\C[SiH3])C(C)=S: -0.25 ± 0.02, 2.08 ± 0.02
- CC1=C(C=O)C(C)(Cl)CC1 → C=C1CCC(C)(Cl)/C1=C/O: 0.47 ± 0.03, 1.47 ± 0.03
- C=N/C(C(=O)O)=C(/C)N → C/N=C(/C(C)=[NH2+])C(=O)[O-]: 1.13 ± 0.03, 1.95 ± 0.03